Calculated reactions, lowest barriers found (gas phase, electronic energies; reactants and products apart; closed-shell steps only)

reaction, barrier, reaction energy (kcal/mol)
CC(C=O)/N=C\F >> CC1=NC(F)OC1  49.4 ± 0.5  -12.6 ± 0.5
CC(C=O)/N=C\F >> F.[C-]#[N+]C(C)C=O  53.4 ± 0.5  17.3 ± 0.5
CC(C=O)/N=C\F >> C[C@H]1C=N[C@H](F)O1  57.2 ± 0.5  -9.5 ± 0.5
CC(C=O)/N=C\F >> CC1=COC(F)N1  63.1 ± 0.5  -6.5 ± 0.5
CCC1(F)NCCCO1 >> CCC1=NCCCO1.F  31.1 ± 0.6  10.5 ± 0.6
CCC1(F)NCCCO1 >> CC/C(F)=N/CCCO  66.8 ± 0.6  10.8 ± 0.6
CCC1(F)NCCCO1 >> CC/C(F)=N\CCCO  69.3 ± 0.7  14.4 ± 0.6
CCC1(F)NCCCO1 >> C/C=C(\F)NCCCO  71.8 ± 0.7  24.0 ± 0.6
CCC1(F)NCCCO1 >> CCC(=O)NCCCF  79.8 ± 0.6  -5.3 ± 0.6
CCC1(F)NCCCO1 >> C=CCNC(O)(F)CC  82.4 ± 0.6  13.4 ± 0.6
CCC1(F)NCCCO1 >> C/C=C(\F)OCCCN  87.8 ± 0.7  28.4 ± 0.6
CCC1(F)NCCCO1 >> CC.FC1=NCCCO1  107.4 ± 0.6  18.8 ± 0.6
CC1=C=C(C(C)F)C(C)=CC1 >> C=C/C(C)=C(\C#CC)C(C)F  30.5 ± 0.8  -9.4 ± 0.8
CC1=C=C(C(C)F)C(C)=CC1 >> C=CC1=C=C(C)CC=C1C.F  58.2 ± 0.8  14.4 ± 0.8
CC1=C=C(C(C)F)C(C)=CC1 >> CC1=C([C@H](C)F)C#CC[C@H]1C  77.7 ± 0.8  17.1 ± 0.8
C1COC2=C(C1)CCCO2 >> C=C.C=C1CCCOC1=O  47.7 ± 0.4  19.7 ± 0.4
C1COC2=C(C1)CCCO2 >> C=CCC1CCCOC1=O  62.9 ± 0.4  -4.5 ± 0.4
C1COC2=C(C1)CCCO2 >> C=COC1OCCCC1=C  92.0 ± 0.4  23.0 ± 0.4
C1COC2=C(C1)CCCO2 >> O=CCCC1=COCCC1  110.0 ± 0.5  8.6 ± 0.4
C=C1O[SiH](N)NCC1=O >> CC1=C([O-])C[NH+]=[Si](N)O1  62.6 ± 0.6  43.0 ± 2.1
C=C1O[SiH](N)NCC1=O >> C=C1O[Si@H](N)N2C[C@@]12O  67.6 ± 0.6  25.5 ± 0.6
C=C1O[SiH](N)NCC1=O >> C=C1O[SiH](N)NC=C1O  69.7 ± 0.6  4.8 ± 0.6
C=C1O[SiH](N)NCC1=O >> C=N[SiH](N)OC(C)=C=O  72.6 ± 0.6  37.1 ± 0.6
C=C1O[SiH](N)NCC1=O >> C=CC(=O)CN[Si](N)=O  78.2 ± 0.7  9.5 ± 0.6
C=C1O[SiH](N)NCC1=O >> C#CC(=O)CN[SiH](N)O  82.7 ± 0.6  26.0 ± 0.6
C=C1O[SiH](N)NCC1=O >> C=N[SiH](N)OC(=C)C=O  98.6 ± 0.7  21.8 ± 0.6
C=C1O[SiH](N)NCC1=O >> C=C1C(=O)CN[Si]1(N)O  108.4 ± 0.6  -15.8 ± 0.6
FC(S)C(=S)Cl.S=[C-]/N=C1\C2O[S+]12 >> FC(SC(=S)/N=C1\COS1)C(=S)Cl  27.9 ± 0.9  -18.8 ± 0.9
FC(S)C(=S)Cl.S=[C-]/N=C1\C2O[S+]12 >> F/C(S)=C(/Cl)SS[CH-]/N=C1\C2O[S+]12  39.8 ± 0.9  -6.2 ± 0.9
FC(S)C(=S)Cl.S=[C-]/N=C1\C2O[S+]12 >> F[C@H](S[C@@H]1OS/C1=N/C=S)C(=S)Cl  40.8 ± 0.9  -10.2 ± 0.9